Calculated reaction energies (gas phase, electronic energies; reactants and products apart; from a machine-learned potential, ±0.8 kcal/mol)

From C=CC(C)COCS

| product | reaction energy (kcal/mol) | kind |
|---|---|---|
| C=CC(C)CO.C=S | +18.4 |  |
| CC1CCSCOC1 | -16.7 |  |
| C[C@@H]1[C@@H](C)CO[C@@H]1S | -21.5 |  |

From C/C(S)=C1/CP1.CC/C(S)=C/S

| product | reaction energy (kcal/mol) | kind |
|---|---|---|
| CC[C@@](S)(C=S)[C@](C)(S)[C@H]1CP1 | -19.8 | addition |
| CCC(=S)[C@@H](S)[C@@](C)(S)[C@@H]1CP1 | -28.8 | addition |
| CC[C@@](S)(C=S)[C@]1([C@@H](C)S)CP1 | -17.9 | addition |
| CC/C(=C/S)S[C@@](C)(S)[C@@H]1CP1 | -25.7 | addition |
| CC/C(=C/S)S[C@@]1([C@H](C)S)CP1 | -27.9 | addition |